[1,4] hydrogen shift, calculated barrier (gas phase, electronic energies; closed-shell steps only; from a machine-learned potential)

(barrier; kcal/mol)
C=C1COC(NO)=C=C1Cl → C=C1CO/C(=[NH+]/[O-])C=C1Cl: 1.3 ± 0.7
CNNC(=C=O)C(C)C → C/N=[NH+]/C(=C/[O-])C(C)C: 34.8 ± 0.7
C=C(CN=O)C(C)NC → C=C(CN[O-])/C(C)=[NH+]/C: 35.9 ± 0.7
CN=C=C=NC=N → C=[N+]=C=C[N-]C=N: 41.0 ± 0.5
BCOCCC → [BH3-]C/[O+]=C\CC: 43.5 ± 0.4
CNCC(=C=N)NC → C/N=C(/[C]N)CNC: 44.8 ± 0.6
C#C/C(S)=C(/N)CCN → C=C=C([S-])C(=[NH2+])CCN: 54.6 ± 0.6
C=C=C=C=NO → C=C=CC#[N+][O-]: 56.5 ± 0.5
CCC(O)([SiH3])C=O → CCC(O)([SiH2-])C=[OH+]: 57.3 ± 0.5
COC#CC(C)N → C=[O+]/[C-]=C/C(C)N: 65.5 ± 0.5
C/C(F)=C1\ON1C → C=C(F)[C-]1O[NH+]1C: 79.7 ± 0.5
CCCO/C(C)=C/SC → [CH2-]/[S+]=C/C(C)OCCC: 87.1 ± 2.1